Loss of fluoromethane: 4 computed examples (gas phase, electronic energies; closed-shell steps only; ±0.02 eV)

(barrier; eV)
C=C(CC)C(F)(Cl)OC | C=C(CC)C(=O)Cl.CF | 3.28
C[C@@H](F)N(C)[C@H](C)F | C/C=N/C(C)F.CF | 3.97
C[C@@H](F)N(C)[C@H](C)F | C/C=N\C(C)F.CF | 4.02
C=C(C)C(C)(C)F | C=C=C(C)C.CF | 5.14